Calculated reactions, lowest barriers found (electronic energies, gas phase; products apart; closed-shell steps only; from a machine-learned potential)

reaction, reaction energy, barrier (kcal/mol)
CC(=O)NCC(=O)Cc1ccc(F)cc1>>C.O=C=NCC(=O)Cc1ccc(F)cc1,17.4 ± 1.1,87.5 ± 1.1
CSCC(=O)CN>>C=C(O)CN.C=S,34.9 ± 0.5,47.5 ± 0.5
CSCC(=O)CN>>CSCC1(O)CN1,21.2 ± 0.5,65.8 ± 0.5
CSCC(=O)CN>>CS/C=C(/O)CN,7.6 ± 0.5,70.2 ± 0.5